Partners for COC(=O)CN=C=N: lowest calculated barriers found (electronic energies, gas phase; reactants and products apart; closed-shell steps only; machine-learned potential, ±0.7 kcal/mol)

- formic acid → COC(=O)CNC(=N)OC=O (barrier 12.8 kcal/mol, reaction energy -17.0 kcal/mol)
- methylamine → C[NH2+]/C([NH-])=N/CC(=O)OC (barrier 14.8 kcal/mol, reaction energy 4.5 kcal/mol)
- phosphaethene → COC(=O)CN(C#N)PC (barrier 17.8 kcal/mol, reaction energy -37.4 kcal/mol)
- hydrogen fluoride → COC(=O)C/N=C(/N)F (barrier 26.3 kcal/mol, reaction energy -17.7 kcal/mol)
- methyl vinyl ether → COC(=O)CN(C#N)C(C)OC (barrier 29.2 kcal/mol, reaction energy -24.8 kcal/mol)
- hydrogen bromide → CO.N=C=NCC(=O)Br (barrier 30.0 kcal/mol, reaction energy 12.6 kcal/mol)
- 1-methoxybutadiene → COC(=O)CN1C(=N)CC=CC1OC (barrier 32.5 kcal/mol, reaction energy -38.9 kcal/mol)
- hydroxylamine → COC(O)(CN=C=N)NO (barrier 34.8 kcal/mol, reaction energy -0.7 kcal/mol)
- silane → COC(=O)C/N=C/N[SiH3] (barrier 35.5 kcal/mol, reaction energy -41.3 kcal/mol)
- imidazole → COC(=O)CN(C#N)C1CNC=N1 (barrier 35.8 kcal/mol, reaction energy -3.1 kcal/mol)
- pyrrole → COC(=O)/C=N\C(=N)C1CC=CN1 (barrier 44.8 kcal/mol, reaction energy 4.9 kcal/mol)
- isoprene → C=C=C(C)CC(O)(CN=C=N)OC (barrier 51.4 kcal/mol, reaction energy 13.4 kcal/mol)
- phosphine → COC(O)(P)CN=C=N (barrier 55.6 kcal/mol, reaction energy 3.2 kcal/mol)
- methanethiol → COC(O)(CS)CN=C=N (barrier 79.3 kcal/mol, reaction energy 0.9 kcal/mol)